[1,3] hydrogen shift: 6 computed examples (gas phase, electronic energies; closed-shell steps only; ±0.6 kcal/mol)

barrier, reaction energy in kcal/mol
- CN(C)OC(N)N=C(O)O → CN(C)OC(N)NC(=O)O: 35, -14
- CNC(=S)OC(N)F → C/N=C(/S)OC(N)F: 43, +19
- NC=C=C(N)C(Cl)CBr → N=C/C=C(/N)C(Cl)CBr: 47, -17
- CC(C)=NC(=O)CC=O → CC(C)=NC(=O)/C=C/O: 62, +4
- CCO/C(CC)=C(/N)F → CCOC(CC)C(=N)F: 64, -11
- CN1CC(=S)N(C)N1 → CN1C=C(S)N(C)N1: 65, +18